Calculated relative energies of isomers, kJ/mol (gas phase, electronic energies; best shapes found)

isomer,energy
CC1CC=C/C1=N/C#N,0
N#C/N=C1/C[C@H]2C[C@@H]1C2,75 ± 3
N#C/N=C\CC1C=CC1,157 ± 3
N=C=N[C@@]12C[C@H]3C[C@@H]1[C@H]32,234 ± 3
C1=NCC2CC=C(C2)N=1,251 ± 3

---

isomer,energy
C=C1CC(CC)C(=S)S1,0
CCC1CC(=S)CC1=S,28 ± 3
C=C1CS/C(=C/CC)S1,41 ± 3
C=C(C/C=C/C)SC=S,116 ± 3
C=C(S)CC(=C=S)CC,121 ± 3
CCC1=C([S-])[S+]=C(C)C1,122 ± 9
C=C=CC(CC)C(=S)S,148 ± 3

---

isomer,energy
C=C(SC)C(=C)C(N)=O,0
CSC1=C(C(N)=O)CC1,15 ± 3
CSC1=C(C(=N)O)CC1,61 ± 3

---

isomer,energy
CCC(Br)=C=C(C)C(C)C,0
CCC1(C)/C(=C\Br)C1(C)C,30 ± 3
CCC(C)(C#CBr)C(C)C,51 ± 3

---

isomer,energy
CC/N=C1/CCC(=O)CC1C,0
C=C(O)CCC(=C\C)/N=C\C,116 ± 3
C=C1CC/C(=C\C)N(CC)O1,229 ± 3
C#CCC/C(=C\C)N(O)CC,345 ± 3

---

isomer,energy
C[C@@H]1CN[C@@H](C)OC1,0
CC1NC(C)(C)CO1,2 ± 2
C/C=N/C(C)(C)CO,32 ± 2
C/C=N\C(C)(C)CO,52 ± 2